Calculated reactions (gas phase, no zero-point energy; products apart; closed-shell steps only; from a machine-learned potential)

reactant: NC[CH:2]=C=[CH:1][O:3]c1cccc[cH:4]1
product: NC[C@@H:2](C#[CH:1])[C@@H:4]1C=CC=CC1=[O:3]
bonds: broken C1–O3; formed C2–C4
barrier: 166 ± 4 kJ/mol
reaction energy: 28 ± 4 kJ/mol

reactant: NC[CH:2]=C=[CH:1][O:3]c1cccc[cH:4]1
product: NC[C@@H:2](C#[CH:1])[C@H:4]1C=CC=CC1=[O:3]
bonds: broken C1–O3; formed C2–C4
barrier: 168 ± 4 kJ/mol
reaction energy: 25 ± 4 kJ/mol

reactant: C(=COc1ccccc1)=[CH:1][CH2:2][NH2:3]
product: C(=COc1ccccc1)=[CH2:1].[CH2:2]=[NH:3]
bonds: broken C1–C2, N3–H4; formed C1–H4
barrier: 313 ± 9 kJ/mol
reaction energy: 98 ± 4 kJ/mol

reactant: CS(=O)(=O)C[CH:2]=C=[CH:1][O:3][CH3:4]
product: CS(=O)(=O)C[CH2:2]C#[CH:1].[O:3]=[CH2:4]
bonds: broken C1–O3, C4–H5; formed C2–H5
barrier: 237 ± 3 kJ/mol
reaction energy: 51 ± 3 kJ/mol

reactant: COC=C=C[CH2:1]S(C)(=O)=[O:2]
product: COC=C=C[CH:1]=S(C)(=O)[OH:2]
bonds: broken C1–H3; formed O2–H3
barrier: 277 ± 3 kJ/mol
reaction energy: 178 ± 3 kJ/mol

reactant: COC=C=CCS(=O)([CH3:1])=[O:2]
product: COC=C=CCS(=O)(=[CH2:1])[OH:2]
bonds: broken C1–H3; formed O2–H3
barrier: 278 ± 3 kJ/mol
reaction energy: 193 ± 3 kJ/mol

reactant: CO[CH:1]=C=[CH:2][CH2:3]S(C)(=O)=[O:4]
product: CO[CH:1](C#[CH:2])[O:4]S(C)(=O)=[CH2:3]
bonds: broken C2–C3; formed C1–O4
barrier: 329 ± 3 kJ/mol
reaction energy: 238 ± 3 kJ/mol

reactant: CO[CH:1]=[C:2]=CCS(=O)([CH3:3])=[O:4]
product: CO[CH:1]1[CH:2]=CCS(=O)(=[CH2:3])[O:4]1
bonds: broken C3–H5; formed C1–O4, C2–H5
barrier: 408 ± 3 kJ/mol
reaction energy: 84 ± 3 kJ/mol

reactant: O=[C:2]([NH:1]C=C=CCc1ccncc1)[CH3:3]
product: O=[C:2]=[N:1]C=C=CCc1ccncc1.[CH4:3]
bonds: broken N1–H4, C2–C3; formed C3–H4
barrier: 364 ± 4 kJ/mol
reaction energy: 76 ± 4 kJ/mol

reactant: C[C:3]([NH:2]C=[C:1]=CCc1ccncc1)=[O:4]
product: C[CH:3]1[N:2]=C/[C:1](=C/Cc2ccncc2)[O:4]1
bonds: broken N2–H5; formed C1–O4, C3–H5
barrier: 367 ± 4 kJ/mol
reaction energy: -41 ± 4 kJ/mol

reactant: [SiH3]C[CH:2]=C=[CH:1][CH2:3]C=[CH2:4]
product: [SiH3]C[CH:2](C#[CH:1])[CH2:4]C=[CH2:3]
bonds: broken C1–C3; formed C2–C4
barrier: 156 ± 2 kJ/mol
reaction energy: 11 ± 2 kJ/mol

reactant: [SiH3]CC=[C:1]=C[CH2:2][CH:3]=[CH2:4]
product: [SiH3]C/C=[C:1]1/C=[CH:2][CH2:3][CH2:4]1
bonds: broken C2–H5; formed C1–C4, C3–H5
barrier: 270 ± 2 kJ/mol
reaction energy: -149 ± 2 kJ/mol

reactant: FC(F)(F)c1ccc(C=C=[CH:1][CH2:2][OH:3])cc1
product: FC(F)(F)c1ccc(C=C=[CH2:1])cc1.[CH2:2]=[O:3]
bonds: broken C1–C2, O3–H4; formed C1–H4
barrier: 364 ± 4 kJ/mol
reaction energy: 81 ± 4 kJ/mol

reactant: C(=C[CH2:2][SiH3:4])=[CH:1][Br:3]
product: C(C=[CH2:2])#[CH:1].[Br:3][SiH3:4]
bonds: broken C1–Br3, C2–Si4; formed Br3–Si4
barrier: 186 ± 2 kJ/mol
reaction energy: -18 ± 2 kJ/mol

reactant: BrC=[C:1]=C[CH2:2][SiH3:3]
product: Br/C=[C:1](/C=[CH2:2])[SiH3:3]
bonds: broken C2–Si3; formed C1–Si3
barrier: 211 ± 2 kJ/mol
reaction energy: -58 ± 2 kJ/mol

reactant: [SiH3][CH2:2]C=C=[CH:1][Br:3]
product: [BrH:3].[SiH3]/[CH:2]=C/C#[CH:1]
bonds: broken C1–Br3, C2–H4; formed Br3–H4
barrier: 214 ± 2 kJ/mol
reaction energy: 72 ± 2 kJ/mol

reactant: [SiH3][CH2:2]C=[C:1]=CBr
product: [SiH3]/[CH:2]=C\[CH:1]=C\Br
bonds: broken C2–H3; formed C1–H3
barrier: 278 ± 2 kJ/mol
reaction energy: -60 ± 2 kJ/mol

reactant: OC=[C:1]=[CH:2]C[c:3]1cc[c:4](F)cc1
product: O/C=[C:1]1\[C@@H:2]2C[C@:3]23C=C[C@@:4]1(F)C=C3
bonds: formed C1–C4, C2–C3
barrier: 267 ± 4 kJ/mol
reaction energy: 200 ± 4 kJ/mol

reactant: Fc1ccc([CH2:2][CH:1]=C=C[OH:3])cc1
product: C(C=[O:3])#[CH:1].Fc1ccc([CH3:2])cc1
bonds: broken C1–C2, O3–H4; formed C2–H4
barrier: 345 ± 4 kJ/mol
reaction energy: 75 ± 4 kJ/mol

reactant: FC(F)(F)[CH:1]=C=[CH:2]C[CH:3]=[O:4]
product: FC(F)(F)[C:1]#C[C@H:2]1C[C@H:3]1[OH:4]
bonds: broken C1–H5; formed C2–C3, O4–H5
barrier: 200 ± 3 kJ/mol
reaction energy: 91 ± 3 kJ/mol

reactant: FC(F)(F)[CH:1]=C=[CH:2][CH2:3]C=[O:4]
product: FC(F)(F)[CH:1](C#[CH:2])[O:4]C=[CH2:3]
bonds: broken C2–C3; formed C1–O4
barrier: 220 ± 3 kJ/mol
reaction energy: 103 ± 3 kJ/mol

reactant: O=[CH:3][CH2:2]C=[C:1]=CC(F)(F)F
product: O=[CH:3]/[C:1](C=[CH2:2])=C/C(F)(F)F
bonds: broken C2–C3; formed C1–C3
barrier: 270 ± 3 kJ/mol
reaction energy: -55 ± 3 kJ/mol